Isomers, calculated energies in kcal/mol (gas phase, electronic energies; best shapes found; ±0.5 kcal/mol)

BrC1=NCSCN1 ≈ S=CN/C=N/CBr < BrC1N=CSCN1 < S[C@@H]1C=N[C@@H](Br)N1 < C=NC(Br)NC=S < N=CSC/N=C/Br < C=NC(Br)/N=C/S
0, 0, 5, 6, 11, 19, 22